Computed reactions and barriers (electronic energies, gas phase; products apart)

CO[C@@:1]1(C)[O:2][N:3](F)[C@H:4]1Cl>>CO/[C:1](C)=[CH:4]\Cl.F[N:3]=[O:2]
broken C1-O2, N3-C4
activation energy 32 ± 1 kcal/mol, energy change -5 ± 1 kcal/mol

CO[C@@:1]1(C)[O:2][N:3](F)[C@H:4]1Cl>>CO[C:1](C)=[O:2].F/[N:3]=[CH:4]/Cl
broken C1-C4, O2-N3
activation energy 46 ± 2 kcal/mol, energy change -41 ± 1 kcal/mol

CO[C@@]1(C)O[N:1]([F:2])[C@H:3]1[Cl:4]>>COC1(C)O[N:1]=[CH:3]1.[F:2][Cl:4]
broken N1-F2, C3-Cl4; formed F2-Cl4
activation energy 64 ± 2 kcal/mol, energy change 28 ± 1 kcal/mol

C[N:1](C1=[CH:4]CC1)[O:2][CH2:3]Cl>>C[N:1]=C1CC[CH2:4]1.Cl[CH:3]=[O:2]
broken N1-O2, C3-H5; formed C4-H5
activation energy 23 ± 1 kcal/mol, energy change -35 ± 1 kcal/mol

CN(OCCl)C1=C[CH2:1][CH2:2]1>>CN(OCCl)C(C=[CH2:1])=[CH2:2]
broken C1-C2
activation energy 36 ± 1 kcal/mol, energy change -5 ± 1 kcal/mol

CC(S/C(=[N:1]\C)[OH:2])N(C)C>>CC(SC([NH:1]C)=[O:2])N(C)C
broken O2-H3; formed N1-H3
activation energy 30 ± 1 kcal/mol, energy change -20 ± 1 kcal/mol

C/N=[C:1](/[OH:2])[S:3]C(C)N(C)C>>CC(N(C)C)[SH:3].CN=[C:1]=[O:2]
broken C1-S3, O2-H4; formed S3-H4
activation energy 42 ± 1 kcal/mol, energy change 3 ± 1 kcal/mol